Computed activation energies (electronic energies, gas phase; machine-learned potential, ±0.5 kcal/mol)

reactant: N#CC([SiH3])CCCl
product: [SiH3]N=C=CCCCl
barrier: 55.0 kcal/mol

reactant: N#CC([SiH3])CCCl
product: C=CC([SiH3])C#N.Cl
barrier: 64.6 kcal/mol

reactant: N#CC([SiH3])CCCl
product: C=CCl.N=C=C[SiH3]
barrier: 69.9 kcal/mol

reactant: N#CC([SiH3])CCCl
product: CCC(C#N)[SiH2]Cl
barrier: 79.0 kcal/mol

reactant: N#CC([SiH3])CCCl
product: N=C=C([SiH3])CCCl
barrier: 86.4 kcal/mol

reactant: N#CC([SiH3])CCCl
product: [C-]#[N+][SiH2]CCCCl
barrier: 92.3 kcal/mol